Substituent effects on [R]CF with water, computed (gas phase, electronic energies; reactants and products apart; closed-shell steps only; lowest routes found; ±0.4 kcal/mol)

R = isopropyl: CC(C)CF.O → CC(C)CO.F

barrier relative to R = H, reaction energy (kcal/mol)
R = dimethylamino, -46.7, 3.3
R = isopropenyl, -10.8, 0.4
R = allyl, -4.5, -0.1
R = isopropyl, -4.4, 1.6
R = H, 0.0, 0.9
R = chloro, 0.9, -2.7
(R = H: 67.3 kcal/mol)